Computed reactions, easiest found (gas phase, no zero-point energy; reactants and products apart; closed-shell steps only)

# BrC1=CCN1.C=CC(Br)OC
- CO[C@H](Br)CC[C@@H]1CN=C1Br: Ea = 104 ± 3 kJ/mol   ΔE = -161 ± 3 kJ/mol  (addition)
- CO[C@H](Br)[C@@H](C)[C@@H]1CN=C1Br: Ea = 106 ± 3 kJ/mol   ΔE = -163 ± 3 kJ/mol  (addition)
- CO[C@H](Br)[C@@H](C)[C@]1(Br)C=CN1: Ea = 150 ± 3 kJ/mol   ΔE = -123 ± 3 kJ/mol  (addition)

# NC[C@H]1CC[C@@H](N)[C@@H]1N
- CC[C@H](CN)[C@@H](N)C=N: Ea = 415 ± 3 kJ/mol   ΔE = 58 ± 3 kJ/mol
- N=CC(N)CCCCN: Ea = 419 ± 3 kJ/mol   ΔE = 63 ± 3 kJ/mol
- N=CCCC(CN)CN: Ea = 419 ± 3 kJ/mol   ΔE = 70 ± 3 kJ/mol
- C=N.N[C@@H]1CCC[C@H]1N: Ea = 446 ± 3 kJ/mol   ΔE = 102 ± 3 kJ/mol

# C/N=N\C(O)F
- CN=N.O=CF: Ea = 151 ± 2 kJ/mol   ΔE = -1 ± 2 kJ/mol
- C/N=N\C=O.F: Ea = 176 ± 2 kJ/mol   ΔE = 42 ± 2 kJ/mol  (loss of hydrogen fluoride)
- CC(O)F.N#N: Ea = 209 ± 9 kJ/mol   ΔE = -272 ± 2 kJ/mol  (loss of nitrogen)
- C=N/N=C/O.F: Ea = 219 ± 2 kJ/mol   ΔE = -20 ± 2 kJ/mol  (loss of hydrogen fluoride)
- C=N/N=C/F.O: Ea = 252 ± 2 kJ/mol   ΔE = 16 ± 2 kJ/mol  (loss of water)
- C=N/N=C(/O)F.[H][H]: Ea = 264 ± 2 kJ/mol   ΔE = 66 ± 2 kJ/mol  (loss of hydrogen)
- CN(O)/N=C/F: Ea = 361 ± 2 kJ/mol   ΔE = 107 ± 2 kJ/mol  ([1,3] shift of a group)